Loss of water: 6 computed examples (gas phase, no zero-point energy; products apart; closed-shell steps only; ±0.6 kcal/mol)

(barrier, reaction energy; kcal/mol)
OC(S)C#C/N=C\CF → FC/C=N\C#CC=S.O: 40.4, 8.0
CC(O)(O)C1NO1 → CC(=O)C1NO1.O: 44.3, 11.0
CC(NO)C(=O)OC1CC1 → CC(=N)C(=O)OC1CC1.O: 57.0, -26.5
N[C@]1(O)CC[C@@H](Cl)C1=O → N=C1CCC(Cl)C1=O.O: 59.0, 18.0
OC(Cl)CCCCl → Cl/C=C/CCCl.O: 78.0, 17.5
O[C@H]1CN[C@@H]1OCP → O.PCOC1C=CN1: 85.5, 20.1